Computed activation energies (gas phase, no zero-point energy; relative to separate molecules)

# CN(C)C1NC=CC1=O

| product | barrier (kcal/mol) |
|---|---|
| C[NH+](C)C1N=CC=C1[O-] | 40.4 ± 0.7 |
| CN(C)c1[nH]ccc1O | 72.3 ± 0.7 |
| CN(C)C1NC=C=C1O | 82.5 ± 0.6 |
| C[N+](C)=CC1(O)C=C[N-]1 | 99.7 ± 0.7 |

# C#CC(=S)C=S.FC1=C2CN2N=C1

| product | barrier (kcal/mol) |
|---|---|
| C#C/C(=C\[S-])SC12C[N+]1=NC=C2F | -1.3 ± 0.9 |
| FC1=C2CN2N2C=C=C(C=S)SC12 | 15.7 ± 0.9 |
| FC1=C2CN2N2SC(C=S)=C=CC12 | 21.6 ± 0.9 |

# C=C(CC)C(=O)C(CC)N=O

| product | barrier (kcal/mol) |
|---|---|
| C=C1C(=O)C(CC)[NH+]([O-])C1C | 35.4 ± 0.8 |
| CC/C=N/OCC(=C=O)CC | 36.6 ± 2.1 |
| CCC1=NOC(C)(CC)C1=O | 52.5 ± 0.8 |
| C=C(CC)/C(O)=C(\CC)N=O | 56.2 ± 0.8 |
| C=C(CC)C1(O)ON=C1CC | 57.5 ± 0.8 |
| C/C=C/N=O.CCC(C)=C=O | 57.8 ± 0.8 |
| CCC1=NOCC(CC)C1=O | 64.1 ± 0.8 |

# CSC(N)CC(C)C

| product | barrier (kcal/mol) |
|---|---|
| CC(C)CC=N.CS | 48.6 ± 0.6 |
| C=S.CC(C)CCN | 70.2 ± 2.1 |
| CC(C)C.CSC=N | 105.1 ± 0.6 |